Easiest reactions found, calculated (electronic energies, gas phase; reactants and products apart; from a machine-learned potential)

{"reactant": "C=CO.CC(=O)OC(=O)CCC#N", "reactions_kcal_mol": [{"product": "C=COC(=N)CCC(=O)OC(C)=O", "barrier": 52.7, "reaction_energy": -8.3, "error": 0.9, "type": "addition"}]}

{"reactant": "C=CO.CC(=O)OC(=O)Cc1cccs1", "reactions_kcal_mol": [{"product": "CC(=O)OC(=O)CC1(CC=O)CC=CS1", "barrier": 40.0, "reaction_energy": -11.7, "error": 1.1, "type": "addition"}]}

{"reactant": "C=CO.CC(=O)OC(=O)CO", "reactions_kcal_mol": [{"product": "C=COC(C)=O.O=C(O)CO", "barrier": 17.6, "reaction_energy": -11.3, "error": 0.4}, {"product": "CC(O)(CC=O)OC(=O)CO", "barrier": 22.1, "reaction_energy": -19.1, "error": 0.5, "type": "addition"}, {"product": "C=COC(C)(O)OC(=O)CO", "barrier": 42.1, "reaction_energy": -7.8, "error": 0.5, "type": "addition"}]}

{"reactant": "C=CO.CC(=O)OC(=O)CP(C)C", "reactions_kcal_mol": [{"product": "CC(=O)OC(O)(CC=O)CP(C)C", "barrier": 21.1, "reaction_energy": -17.0, "error": 0.9, "type": "addition"}, {"product": "C=COC(=O)CP(C)C.CC(=O)O", "barrier": 35.0, "reaction_energy": -7.0, "error": 0.9}, {"product": "CC(=O)OCC(O)C(=O)CP(C)C", "barrier": 50.9, "reaction_energy": -15.8, "error": 0.9}, {"product": "CC(=O)O[C]CP(C)C.O=CCO", "barrier": 90.2, "reaction_energy": 72.1, "error": 0.9}]}

{"reactant": "C=CO.CC(=O)OC(=O)C[SiH3]", "reactions_kcal_mol": [{"product": "CC(O)(CC=O)OC(=O)C[SiH3]", "barrier": 17.8, "reaction_energy": -19.5, "error": 0.8, "type": "addition"}, {"product": "CC(=O)OC(O)(C[SiH3])CC=O", "barrier": 19.9, "reaction_energy": -19.7, "error": 0.8, "type": "addition"}, {"product": "C=COC(C)(O)OC(=O)C[SiH3]", "barrier": 39.6, "reaction_energy": -10.5, "error": 0.8, "type": "addition"}, {"product": "C=C(OCCO)OC(=O)C[SiH3]", "barrier": 49.4, "reaction_energy": 5.7, "error": 0.8, "type": "addition"}, {"product": "CC(=O)OC(C[SiH3])OCC=O", "barrier": 56.6, "reaction_energy": -5.3, "error": 0.8, "type": "addition"}]}

{"reactant": "C=CO.CC(=O)CC(=O)OC(C)=O", "reactions_kcal_mol": [{"product": "CC(=O)OC(=O)CC(C)(O)CC=O", "barrier": 16.7, "reaction_energy": -22.0, "error": 0.5, "type": "addition"}, {"product": "CC(=O)CC(=O)OC(O)CC(C)=O", "barrier": 27.5, "reaction_energy": -22.7, "error": 0.5}, {"product": "C=COC(C)(O)CC(=O)OC(C)=O", "barrier": 38.5, "reaction_energy": -8.2, "error": 0.6, "type": "addition"}]}

{"reactant": "C#CCCC(=O)OC(C)=O.C=CO", "reactions_kcal_mol": [{"product": "C#CCCC(=O)OC(C)(O)CC=O", "barrier": 17.7, "reaction_energy": -19.7, "error": 0.5, "type": "addition"}, {"product": "C#CCCC(O)(CC=O)OC(C)=O", "barrier": 21.2, "reaction_energy": -19.1, "error": 0.5, "type": "addition"}]}

{"reactant": "C=CO.CC(=O)OC(=O)CCN", "reactions_kcal_mol": [{"product": "CC(O)(CC=O)OC(=O)CCN", "barrier": 24.3, "reaction_energy": -19.5, "error": 0.8, "type": "addition"}, {"product": "C=COC(C)(O)OC(=O)CCN", "barrier": 41.0, "reaction_energy": -7.3, "error": 0.9, "type": "addition"}]}